Computed reactant, transition state and product (electronic energies, gas phase; machine-learned potential, ±2 kJ/mol)

[SiH3]O[C@H]1[C@@H]2C=C(Cl)[C@@H]21 → [SiH3]O[C@H]1[C@@H]2C=C[C@@]21Cl ([1,3] shift of a group)

Reactant (Å):
Si -2.1 -0.0 1.7
O -1.4 -0.6 0.3
C -0.1 -0.6 -0.0
C 0.3 -0.4 -1.4
C 1.8 -0.4 -1.6
C 1.9 0.6 -0.7
Cl 3.2 1.3 0.1
C 0.4 0.8 -0.5
H -3.5 -0.4 1.7
H -1.9 1.5 1.7
H -1.3 -0.5 2.8
H 0.5 -1.2 0.6
H -0.5 -0.4 -2.2
H 2.5 -1.1 -2.0
H -0.2 1.7 -0.4

Transition state (Å), 121 kJ/mol above it:
Si -1.5 0.4 2.2
O -1.3 -0.7 1.0
C -0.3 -0.7 0.0
C 0.3 -0.2 -2.1
C 1.6 -0.3 -1.9
C 1.5 0.4 -0.7
Cl 2.5 0.9 0.6
C -0.0 0.4 -0.8
H -2.9 0.3 2.6
H -1.2 1.7 1.7
H -0.6 0.0 3.3
H 0.2 -1.7 -0.1
H -0.4 -0.7 -2.8
H 2.5 -0.8 -2.3
H -0.6 1.3 -0.7

Product (Å), at 23 kJ/mol:
Si -1.1 0.5 2.3
O -0.7 -0.7 1.3
C -0.2 -0.8 -0.0
C 0.2 -0.1 -2.3
C 1.4 -0.4 -1.8
C 1.0 -0.0 -0.4
Cl 2.0 0.8 0.8
C -0.3 0.4 -1.0
H -2.4 0.2 2.8
H -1.1 1.8 1.6
H -0.1 0.6 3.4
H -0.3 -1.8 -0.4
H -0.2 -0.3 -3.2
H 2.3 -0.9 -2.1
H -0.9 1.2 -0.7

Changing bonds at start, saddle and product (Å; atoms numbered as listed): C3–C4 1.50, 2.31, 2.44; C3–C6 2.43, 2.25, 1.53